Computed reactant, transition state and product (gas phase, no zero-point energy; ±3 kJ/mol)

COC(C)([O-])COC(F)(F)F → COC1(C)CO1.[O-]C(F)(F)F

19
reactant, positions in Å
C -0.66 1.64 -0.23
C 0.54 0.72 0.09
O 1.70 1.31 0.04
O 0.21 0.10 1.43
C 0.64 0.91 2.48
C 0.56 -0.50 -0.83
O -0.73 -1.21 -0.86
C -0.78 -2.28 -1.61
F -2.00 -2.82 -1.55
F -0.52 -2.05 -2.92
F 0.09 -3.25 -1.24
H -0.64 2.48 0.46
H -1.61 1.12 -0.16
H -0.54 2.04 -1.24
H 1.66 1.26 2.32
H -0.00 1.79 2.62
H 0.59 0.31 3.40
H 1.32 -1.18 -0.46
H 0.78 -0.17 -1.84

19
transition state, 52 kJ/mol above the reactant
C -0.68 1.70 -0.12
C 0.41 0.70 0.21
O 1.68 1.09 -0.05
O 0.20 0.17 1.53
C 0.71 1.03 2.53
C 0.64 -0.38 -0.75
O -0.96 -1.43 -0.97
C -0.81 -2.40 -1.75
F -1.94 -3.15 -1.94
F -0.41 -2.08 -3.04
F 0.14 -3.34 -1.37
H -0.59 2.57 0.54
H -1.66 1.25 -0.00
H -0.56 2.05 -1.14
H 1.74 1.32 2.30
H 0.10 1.93 2.64
H 0.68 0.47 3.46
H 1.25 -1.19 -0.40
H 0.66 -0.10 -1.79

19
product, -29 kJ/mol relative to the reactant
C -0.72 1.00 0.48
C 0.45 0.14 0.84
O 1.70 0.53 0.29
O 0.53 -0.26 2.18
C 0.75 0.81 3.06
C 1.09 -0.73 -0.12
O -0.94 -0.11 -2.56
C -0.99 -1.05 -3.34
F -2.24 -1.64 -3.55
F -0.56 -0.81 -4.65
F -0.21 -2.18 -2.99
H -0.60 2.01 0.89
H -1.63 0.56 0.90
H -0.82 1.04 -0.60
H 1.63 1.39 2.77
H -0.11 1.48 3.11
H 0.92 0.38 4.04
H 1.61 -1.60 0.26
H 0.71 -0.76 -1.13

Bond lengths, start to saddle to product (Å; atoms in order): C6-O7 1.47, 1.93, 3.23; O3-C6 2.31, 1.92, 1.46


COC[S+](C)C(=O)CC1CC1 → C=O.CO/C(CC1CC1)=[S+]\C (loss of formaldehyde)

26
reactant, positions in Å
C -0.91 1.22 0.73
C 0.24 0.47 0.15
O 1.34 0.79 -0.11
S -0.21 -1.43 -0.12
C 1.37 -2.04 -0.71
C -0.78 1.36 2.24
C 0.51 1.80 2.87
C 0.02 0.40 3.08
H -1.84 0.71 0.48
H -0.91 2.20 0.25
H 1.79 -2.64 0.09
H 1.19 -2.66 -1.59
H 2.01 -1.20 -0.94
H -1.69 1.73 2.68
H 0.44 2.49 3.70
H 1.37 1.95 2.23
H -0.38 0.12 4.04
H 0.58 -0.40 2.59
C -1.22 -1.09 -1.68
O -0.89 0.07 -2.30
C 0.16 -0.01 -3.27
H -2.23 -1.03 -1.30
H -1.08 -1.99 -2.29
H 0.12 0.90 -3.85
H 0.01 -0.87 -3.92
H 1.13 -0.08 -2.78

26
transition state, 259 kJ/mol above the reactant
C -1.41 0.85 0.90
C -0.40 0.05 0.14
O 0.52 0.59 -0.49
S -0.63 -1.67 0.23
C 0.91 -2.27 -0.48
C -0.90 1.35 2.24
C 0.48 1.91 2.42
C 0.11 0.59 3.05
H -2.29 0.23 1.06
H -1.69 1.70 0.27
H 0.95 -3.34 -0.26
H 0.94 -2.14 -1.56
H 1.75 -1.77 -0.00
H -1.68 1.84 2.81
H 0.59 2.77 3.06
H 1.15 1.89 1.57
H -0.03 0.55 4.12
H 0.54 -0.31 2.63
C -1.30 -0.95 -2.85
O -0.69 0.09 -2.71
C 1.53 0.39 -2.47
H -2.39 -0.95 -2.85
H -0.79 -1.91 -3.00
H 1.26 1.43 -2.58
H 1.40 -0.27 -3.31
H 2.21 0.11 -1.69

26
product, +29 kJ/mol relative to the reactant
C -1.39 0.67 0.92
C -0.28 0.02 0.15
O 0.39 0.84 -0.56
S -0.16 -1.63 0.42
C 1.08 -2.42 -0.63
C -0.94 1.40 2.19
C 0.39 2.08 2.33
C 0.09 0.83 3.12
H -2.13 -0.09 1.19
H -1.85 1.38 0.24
H 0.97 -3.47 -0.37
H 0.81 -2.28 -1.67
H 2.08 -2.10 -0.40
H -1.78 1.89 2.65
H 0.41 3.02 2.85
H 1.10 2.00 1.52
H -0.09 0.92 4.18
H 0.60 -0.08 2.83
C -1.59 -1.03 -3.72
O -0.88 -0.91 -2.75
C 1.58 0.51 -1.33
H -2.46 -0.39 -3.88
H -1.38 -1.79 -4.49
H 1.90 1.46 -1.74
H 1.31 -0.18 -2.12
H 2.34 0.11 -0.66

Bond lengths, start to saddle to product (Å; atoms in order): S4-C19 1.88, 3.23, 4.42; O20-C21 1.43, 2.25, 3.17; O3-C21 3.46, 2.23, 1.45